Loss of carbon monoxide, calculated (gas phase, electronic energies; products apart; closed-shell steps only; from a machine-learned potential)

barrier, reaction energy in kcal/mol
- O=C(Cl)CCC(=O)CCF → O=C(CCF)CCCl.[C-]#[O+]: 88.9 ± 0.7, +13.3 ± 0.7
- O=CO[C@@H]1CC[C@@H]1O → O[C@@H]1CC[C@@H]1O.[C-]#[O+]: 70.2 ± 0.3, +11.9 ± 0.3
- O=C/N=C/C=C\Cl → N=C/C=C\Cl.[C-]#[O+]: 71.1 ± 0.6, +1.6 ± 0.5
- N[C@@]1(S)C(=O)[C@@H]2O[C@@H]21 → N/C(S)=C/C=O.[C-]#[O+]: 53.9 ± 2.1, -38.3 ± 0.6
- CNC(=O)[SiH2]Cl → CN[SiH2]Cl.[C-]#[O+]: 40.9 ± 0.4, -2.2 ± 0.4
- O=COC1CCS1 → OC1CCS1.[C-]#[O+]: 65.9 ± 0.5, +8.3 ± 0.5